Loss of ethane: 12 computed examples (electronic energies, gas phase; products apart; closed-shell steps only)

(barrier, reaction energy; kcal/mol)
CCCC(OC)OCC>>CC.CCCC(=O)OC  99.4 ± 0.4  -16.1 ± 0.4
CC/C(=N\SC(C)=S)NC=O>>CC.CC(=S)SN=C=NC=O  100.7 ± 0.8  35.6 ± 0.8
CCC(C)(N)N/C=C(/C)F>>C/C(F)=C/N=C(/C)N.CC  91.6 ± 0.8  8.8 ± 0.7
CCC(C)(N)N/C=C(/C)F>>C/C(F)=C/N=C(\C)N.CC  95.4 ± 0.7  8.7 ± 0.7
CC[C@@H](N)[C@](C)(F)CC>>CC.CCC(C)(F)C=N  109.5 ± 0.6  18.8 ± 0.6
CCC1CCC(F)=N1>>CC.FC1=CCC=N1  82.1 ± 0.6  27.7 ± 0.6
CC[Si](C)(C=N)COC>>C=[Si](C=N)COC.CC  94.2 ± 0.6  53.5 ± 0.6
CCC(N)(NC)C(C)=O>>CC.CNC(=N)C(C)=O  91.2 ± 0.6  5.0 ± 0.6
CC/C(N)=C/NC(CC)CC>>CC.CC/C=N/C=C(\N)CC  85.4 ± 2.1  10.1 ± 0.8
C=NC(N)(CC)CN>>C=NC(=N)CN.CC  105.3 ± 0.6  16.2 ± 0.6
CC[Si](C)(C=N)COC>>CC.CO/C=[Si](/C)C=N  96.1 ± 0.6  47.9 ± 0.6
CCC(O)(O)N(C)C=O>>CC.CN(C=O)C(=O)O  80.7 ± 0.6  -3.7 ± 0.6